Easiest reactions found, calculated (gas phase, electronic energies; closed-shell steps only; from a machine-learned potential)

From CC1OCCCN1C

| product | barrier (kcal/mol) | reaction energy (kcal/mol) |
|---|---|---|
| C/C=[N+](\C)CCC[O-] | 63 ± 1 | +57 ± 1 |
| C=COCCCNC | 73 ± 1 | +20 ± 1 |
| C=CN(C)CCCO | 80 ± 1 | +14 ± 1 |
| C=CCN(C)C(C)O | 83 ± 1 | +12 ± 1 |
| CCCN(C)C(C)=O | 102 ± 2 | -18 ± 1 |